Computed reactions and their energies (electronic energies, gas phase; products apart; from a machine-learned potential)

reactant: CC#C/N=C(/Br)C(=O)Br
product: CC(Br)=C=NC(Br)=C=O
reaction energy: 20 ± 3 kJ/mol

reactant: CC#C/N=C(/Br)C(=O)Br
product: CC1=C=NC(Br)(Br)C1=O
reaction energy: 110 ± 9 kJ/mol

reactant: CC#C/N=C(/Br)C(=O)Br
product: C=C=C1N=C(Br)C1(O)Br
reaction energy: 72 ± 3 kJ/mol

reactant: CC#C/N=C(/Br)C(=O)Br
product: C=C=C=N/C(Br)=C(\O)Br
reaction energy: 65 ± 3 kJ/mol

reactant: CC#C/N=C(/Br)C(=O)Br
product: C=CC#[N+]/C(Br)=C(/[O-])Br
reaction energy: 13 ± 3 kJ/mol

reactant: CC#C/N=C(/Br)C(=O)Br
product: C=C=C=NC(Br)C(=O)Br
reaction energy: 30 ± 3 kJ/mol

reactant: CC(C)(CN)[SiH2]N
product: CC1(C)CN[SiH2]1.N
reaction energy: 106 ± 2 kJ/mol

reactant: CC(C)(CN)[SiH2]N
product: C=C(C)C.N[SiH2]N
reaction energy: -13 ± 2 kJ/mol

reactant: CC(C)(CN)[SiH2]N
product: CC1(C)CN[SiH]1N.[H][H]
reaction energy: 45 ± 2 kJ/mol

reactant: CC(C)(CN)[SiH2]N
product: CC(C)=CN.N[SiH3]
reaction energy: 110 ± 2 kJ/mol

reactant: CC(C)(CN)[SiH2]N
product: C=N.CC(C)[SiH2]N
reaction energy: 103 ± 2 kJ/mol

reactant: CC(C)(CN)[SiH2]N
product: CC(C)(N)C[SiH2]N
reaction energy: -11 ± 2 kJ/mol